Substituent effects on [R]C1=CC1 with formic acid (addition), computed (gas phase, electronic energies; relative to separate molecules; lowest routes found)

R = methoxymethyl: COCC1=CC1.O=CO → COCC1=CC1OCO

| R | barrier (kJ/mol) | reaction energy (kJ/mol) |
|---|---|---|
| methoxymethyl | 189 ± 2 | +26 ± 2 |
| 4-chlorophenyl | 190 ± 4 | +29 ± 4 |
| formyl | 190 ± 2 | +36 ± 1 |
| dihydroxyboryl | 194 ± 3 | +10 ± 3 |
| fluoromethyl | 198 ± 2 | +24 ± 2 |
| carboxymethyl | 199 ± 2 | +19 ± 2 |